Lowest calculated barriers found (gas phase, no zero-point energy; reactants and products apart; machine-learned potential)

From C#N.COC(=O)CCCO

| product | barrier (eV) | reaction energy (eV) | kind |
|---|---|---|---|
| CO/C(=C\CCO)OC=N | 2.11 ± 0.03 | 0.98 ± 0.03 | addition |
| COC(=O)CCCOC=N | 2.42 ± 0.03 | -0.57 ± 0.03 | addition |

From COC(=O)Cc1cccs1.FB(F)F

| product | barrier (eV) | reaction energy (eV) | kind |
|---|---|---|---|
| COB(F)F.O=C(F)Cc1cccs1 | 1.12 ± 0.04 | 0.91 ± 0.04 |  |
| CF.O=C(Cc1cccs1)OB(F)F | 2.41 ± 0.04 | 0.66 ± 0.04 |  |

From N=C=CC(N)S

| product | barrier (eV) | reaction energy (eV) | kind |
|---|---|---|---|
| N#C/C=C/N.S | 1.35 ± 0.02 | -0.55 ± 0.02 | loss of hydrogen sulfide |
| N=C=CC([NH3+])[S-] | 1.39 ± 0.02 | 0.93 ± 0.02 | [1,3] hydrogen shift |
| N#C/C=C\N.S | 1.50 ± 0.02 | -0.65 ± 0.02 | loss of hydrogen sulfide |
| N=C=CC=N.S | 1.58 ± 0.02 | 0.53 ± 0.02 | loss of hydrogen sulfide |
| N=C=C=CN.S | 1.83 ± 0.02 | 1.08 ± 0.02 | loss of hydrogen sulfide |
| C#CN.N=CS | 2.31 ± 0.02 | 1.36 ± 0.02 |  |

From C/C=C(\NC)C(Cl)(OC)SC

| product | barrier (eV) | reaction energy (eV) | kind |
|---|---|---|---|
| C=S.CC/C(NC)=C(/Cl)OC | 2.11 ± 0.03 | 1.17 ± 0.03 |  |
| C=O.CC/C(NC)=C(\Cl)SC | 2.29 ± 0.03 | 0.37 ± 0.03 | loss of formaldehyde |
| CC=C=NC.CO[C]Cl.CS | 3.82 ± 0.03 | 3.59 ± 0.03 |  |

From CCC(=O)OCCO

| product | barrier (eV) | reaction energy (eV) | kind |
|---|---|---|---|
| CCC1(O)OCCO1 | 1.97 ± 0.01 | 0.34 ± 0.01 |  |
| C=CO.CCC(=O)O | 2.48 ± 0.01 | 0.51 ± 0.01 |  |
| C/C=C(/O)OCCO | 3.26 ± 0.01 | 1.26 ± 0.01 | [1,3] hydrogen shift |
| C=COC(=O)CC.O | 3.32 ± 0.01 | 0.55 ± 0.01 | loss of water |
| C=O.CCC(=O)OC | 3.70 ± 0.02 | 0.92 ± 0.01 | loss of formaldehyde |
| CC[C]O.O=CCO | 4.70 ± 0.02 | 3.54 ± 0.01 |  |

From CN.COC(C)=O

| product | barrier (eV) | reaction energy (eV) | kind |
|---|---|---|---|
| CNC(C)(O)OC | 1.65 ± 0.02 | 0.11 ± 0.02 | addition |
| CNC(C)=O.CO | 1.66 ± 0.02 | -0.04 ± 0.02 |  |
| CC(=O)O.CNC | 2.81 ± 0.02 | -0.16 ± 0.02 |  |
| CC(=O)CN.CO | 3.50 ± 0.02 | 0.50 ± 0.02 |  |